[R]CC=C=O with ammonium (hydrogen transfer between molecules): computed barriers against R (electronic energies, gas phase; relative to the pair in contact; products in contact; lowest routes found; from a machine-learned potential)

R = chloro: O=C=CCCl.[NH4+] → N.[O+]#CCCCl

| R | barrier (kJ/mol) | reaction energy (kJ/mol) |
|---|---|---|
| 2-hydroxyethyl | 13 ± 2 | -13 ± 2 |
| 4-methoxyphenyl | 13 ± 4 | -15 ± 4 |
| dimethylamino | 14 ± 2 | -4 ± 2 |
| H | 18 ± 2 | 3 ± 1 |
| silyl | 26 ± 2 | 5 ± 2 |
| difluoromethyl | 27 ± 2 | 18 ± 2 |
| isopropyl | 30 ± 2 | 11 ± 2 |
| propargyl | 40 ± 2 | 24 ± 2 |
| chloro | 47 ± 2 | 44 ± 2 |
| phenyl | 47 ± 3 | 30 ± 3 |